Calculated start, saddle point and product (gas phase, electronic energies; machine-learned potential, ±2 kJ/mol)

FC1(F)O[C@]2(S)C[C@H]12 → O=C(S)CC=C(F)F

12
reactant, positions in Å
F 2.3 0.9 0.5
C 1.2 0.8 -0.2
F 1.2 1.8 -1.2
O 1.0 -0.4 -0.8
C -0.1 -0.7 0.1
S -0.2 -2.2 0.9
C -1.2 0.3 -0.3
C -0.0 0.7 0.6
H -0.9 -2.9 -0.0
H -2.1 0.1 0.3
H -1.3 0.6 -1.3
H -0.1 1.1 1.6

12
transition state, 154 kJ/mol above the reactant
F 2.2 1.3 0.6
C 1.2 1.0 -0.1
F 1.3 1.5 -1.3
O 1.2 -0.5 -0.4
C 0.0 -0.9 -0.1
S -0.2 -2.5 0.3
C -1.0 0.2 -0.2
C -0.1 1.2 0.5
H -1.5 -2.5 0.2
H -1.9 -0.1 0.3
H -1.2 0.5 -1.2
H -0.1 1.1 1.6

12
product, -95 kJ/mol relative to the reactant
F 1.5 3.0 0.4
C 0.7 2.0 -0.0
F 0.1 2.4 -1.2
O 1.3 -1.8 0.4
C 0.2 -1.5 0.0
S -0.8 -2.9 -0.6
C -0.5 -0.2 0.1
C 0.5 0.9 0.6
H -1.9 -2.1 -0.9
H -1.3 -0.3 0.8
H -0.9 0.1 -0.9
H 1.0 0.7 1.5

Changing bonds at start, saddle and product (Å; atoms numbered as listed): C2–O4 1.39, 1.59, 3.85; C5–C8 1.51, 2.19, 2.49